Calculated relative energies of isomers, kcal/mol (gas phase, electronic energies; best shapes found)

isomer,energy
CN(CC(F)(F)F)C(=O)CCl,0.0
CN(C(=O)CCl)C(F)(F)CF,14.4 ± 0.8
CO/C(CCl)=N/CC(F)(F)F,16.1 ± 0.8
CN(CC(F)(F)F)/C(O)=C\Cl,25.4 ± 0.8
C[NH+](CC(F)(F)F)/C([O-])=C/Cl,41.4 ± 0.8

---

isomer,energy
C=C1OC[SiH](F)OC/C1=C\C,0.0
C/C=C1\CO[Si@@]2(C)O[C@@]12CF,25.4 ± 0.8
CCC1=C(CF)[SiH](C=O)OC1,38.6 ± 0.8
C/C=C1\CO[SiH](CO)\C1=C/F,44.8 ± 0.8
C/C=C1\CO[Si@H]2CO[C@@]12CF,56.4 ± 0.8
C/C=C1\CO[SiH2]CO\C1=C/F,60.5 ± 0.8

---

isomer,energy
CCS/C=C(\C)C(O)Cl,0.0
C=C(CSCC)C(O)Cl,1.0 ± 0.6
CCSC[C@]1(C)O[C@@H]1Cl,12.4 ± 0.6
CCSC/C(C)=[O+]\[CH-]Cl,60.8 ± 0.6

---

isomer,energy
CC1SC2(C=C2)C1=O,0.0
C[C@H]1S[C@@H]2C=C2C1=O,2.8 ± 0.6
CC(=S)C(=O)C1=CC1,7.9 ± 0.6
C=C(S)C(=O)C1=CC1,8.2 ± 0.6
C=CC1=C([O-])C(C)=[S+]1,9.5 ± 2.1
CC(=S)C(O)=C1C=C1,10.2 ± 0.6
CC1(S)C(=O)C12C=C2,38.0 ± 0.6

---

isomer,energy
NC=C=C(N=O)NC=O,0.0
O=CN/C(N=O)=C1/CN1,4.5 ± 0.6
O/N=C1/NCOC2N=C12,20.5 ± 0.6
O=CN/C(=N/O)C1=CN1,29.2 ± 0.6
O/C=N/C(=N/O)C1=CN1,35.9 ± 0.6

---

isomer,energy
C=C(O)C(=S)OC=N,0.0
N=COC1(S)CC1=O,26.5 ± 0.6
[NH2+]=COC1([S-])CC1=O,40.4 ± 0.6

---

isomer,energy
CC(=O)C1=CCCS1(=O)=O,0.0
C/C(O)=C1\C=CCS1(=O)=O,4.3 ± 0.7
C=C(O)C1=CCCS1(=O)=O,10.2 ± 0.7
O=S1(=O)CCC2CC(O)=C21,27.4 ± 0.7
C/C=C\C(C(C)=O)=S(=O)=O,32.6 ± 0.7
CC(=O)C1=S(=O)(O)CC=C1,35.7 ± 0.7
CC(=O)C1=CCC=S1(=O)O,44.7 ± 0.7

---

isomer,energy
C[C@@H]1C=CC[C@H]1F,0.0
C[C@H]1CC=C[C@H]1F,0.2 ± 0.5
CC1=C(C)C(F)C1,17.9 ± 0.5
CC1(C)C=CC1F,23.5 ± 0.5
C[C@]12C[C@H]1C[C@H]2F,26.0 ± 0.5

---

isomer,energy
CC1C=CC(=O)OC1,0.0
C/C(=C/C=C=O)CO,30.4 ± 0.3
C[C@H]1CO[C@@H]1C=C=O,40.7 ± 0.3
CC(C=C=C=O)CO,47.2 ± 0.3

---

isomer,energy
CC[C@H]1N=C(C)[C@](N)(CC)O1,0.0
C=C1N[C@H](CC)O[C@@]1(N)CC,12.3 ± 0.8
C=C(NC(O)CC)C(=N)CC,18.5 ± 0.8
C=C(NC(O)CC)/C(N)=C\C,22.5 ± 0.8